Computed reactions, easiest found (gas phase, no zero-point energy; reactants and products apart; closed-shell steps only; from a machine-learned potential)

N/C=C(/Cl)Br.O=C(F)C1NO1

| product | barrier (kJ/mol) | reaction energy (kJ/mol) |
|---|---|---|
| N=C[C@@](Cl)(Br)[C@@](O)(F)[C@@H]1NO1 | 82 ± 3 | -35 ± 3 |
| N=C[C@@](Cl)(Br)O[C@@H](F)[C@@H]1NO1 | 236 ± 3 | 18 ± 3 |

* * *

CCC(C)(N)CONC

| product | barrier (kJ/mol) | reaction energy (kJ/mol) |
|---|---|---|
| C=N.CCC(C)(N)CO | 245 ± 3 | -80 ± 3 |
| C=C(CC)CONC.N | 295 ± 3 | 75 ± 3 |
| CCC(C)([NH3+])[CH-]ONC | 310 ± 3 | 269 ± 3 |
| C.CCC(=N)CONC | 359 ± 9 | 67 ± 3 |